[1,3] hydrogen shift: 25 computed examples (gas phase, electronic energies; closed-shell steps only; ±0.6 kcal/mol)

reaction energy, barrier in kcal/mol
CC(=O)C(C)[BH2-]/[N+](C)=C(\F)CO → C/C(O)=C(\C)[BH2-]/[N+](C)=C(\F)CO: 15, 65
CC(=O)C/C=N/N → C/C(O)=C/C=N/N: -1, 67
NC/C=N/N → N=NCCN: 5, 70
N/N=C/C1CCC1 → NNC=C1CCC1: 11, 73
C/N=C/C(C)C#CN → CN/C=C(\C)C#CN: 0, 65
C=C1C(C)=C=NSC=C1C=O → C=C1C=NSC=C(C=O)C1=C: -19, 58
CC(=O)N/C=N/N → CC(=O)N/[C-]=N/[NH3+]: 47, 55
CC(=O)C/C=N/N → C=C(O)C/C=N/N: 10, 69
N=c1cnsnc1 → NC1=C=NSN=C1: 42, 62
CC(C=O)CS → C/C(=C\O)CS: 7, 75
C=COC(=O)CC=O → C=COC(=O)/C=C/O: 2, 61
C=COC(=O)CS(C)=O → C=COC(=O)C[S+]([CH2-])O: 29, 52
C=COC(=O)CCF → C=CO/C(O)=C\CF: 26, 73
C=COC(=O)CC(=O)OC → C=COC(=O)/C=C(/O)OC: 22, 65
CC(=O)O/C=N/N → C=C(O)O/C=N/N: 24, 75
C/N=C(/O)C(C)CCN → CNC(=O)C(C)CCN: -16, 34
C=COC(=O)C[N+](=O)[O-] → C=COC(=O)/C=[N+](/[O-])O: 5, 62
CN(CC(N)=S)OCO → CN(/C=C(\N)S)OCO: 17, 54
C=C(C)C(C)C(N)=O → C=C(C)C(C)C(=N)O: 12, 46
CN(CC(N)=S)OCO → CN(CC(=N)S)OCO: 12, 40
O=N[C@@H]1NOC[C@]12C[C@@H]2S → O/N=C1/NOC[C@]12C[C@@H]2S: -15, 62
N/N=C\B(O)O → N=NCB(O)O: 6, 64
N#CN=C=C=CN=N → N#CN=C=C=C=NN: -5, 60
CC(P)=S → C=C(P)S: 4, 58
[NH2+]=C1C=CC(=CCO)C=C1 → N=C1C=C/C(=C/CO)[CH+]C1: 62, 92